Reactions found by calculation (gas phase, electronic energies; products apart; from a machine-learned potential, ±0.7 kcal/mol)

CC(C)/[CH:1]=C(/C[CH:3]([OH:4])[Cl:5])[OH:2] → CC(C)[CH2:1]C(C[CH:3]=[O:4])=[O:2].[ClH:5] (loss of hydrogen chloride): broken O2–H6, C3–Cl5, O4–H7; formed C1–H7, Cl5–H6; Ea = 29 kcal/mol, ΔE 4 kcal/mol

CC(C)/C=C(\O)C[CH:1]([OH:2])[Cl:3] → CC(C)/C=C(\O)C[CH:1]=[O:2].[ClH:3] (loss of hydrogen chloride): broken C1–Cl3, O2–H4; formed Cl3–H4; Ea = 37 kcal/mol, ΔE 16 kcal/mol

CC(C)/C=C(\O)[CH2:1][CH:2](O)[Cl:3] → CC(C)/C=C(O)/[CH:1]=[CH:2]/O.[ClH:3] (loss of hydrogen chloride): broken C1–H4, C2–Cl3; formed Cl3–H4; Ea = 52 kcal/mol, ΔE 23 kcal/mol

CC(C)/[CH:1]=C(/CC(O)Cl)[OH:2] → CC(C)[CH2:1]C(CC(O)Cl)=[O:2] ([1,3] hydrogen shift): broken O2–H3; formed C1–H3; Ea = 67 kcal/mol, ΔE -10 kcal/mol

C[CH:2](/C=C(/CC(O)Cl)[OH:3])[CH3:1] → C/[CH:2]=C\C(CC(O)Cl)=[O:3].[CH4:1] (loss of methane): broken C1–C2, O3–H4; formed C1–H4; Ea = 67 kcal/mol, ΔE 10 kcal/mol

CC(C)/C=C(\O)[CH2:1][CH:2](Cl)[OH:3] → CC(C)/C=C(\O)[CH3:1].Cl[CH:2]=[O:3] (fragmentation): broken C1–C2, O3–H4; formed C1–H4; Ea = 95 kcal/mol, ΔE 13 kcal/mol

CC1=[C:1]2[C@@H]([CH3:2])[C@@:3]12F → CC1=[C:3](F)[C@H]2[C@@H:1]1[CH2:2]2 (rearrangement): broken C1–C3, C2–H4; formed C1–C2, C1–H4; Ea = 40 kcal/mol, ΔE -21 kcal/mol